Calculated barriers for different R in [R]C=[N+]=[N-] (ring closure (ring of 3)) (gas phase, no zero-point energy; lowest routes found; from a machine-learned potential)

R = allyl: C=CCC=[N+]=[N-] → C=CCC1N=N1

| R | barrier (kcal/mol) | reaction energy (kcal/mol) |
|---|---|---|
| 2-furyl | 36.4 ± 2.1 | +9.2 ± 0.6 |
| phenyl | 40.2 ± 2.1 | +9.7 ± 0.7 |
| vinyl | 40.5 ± 2.0 | +10.6 ± 0.4 |
| ethynyl | 41.8 ± 2.1 | +10.8 ± 0.4 |
| isopropyl | 43.0 ± 2.1 | +6.8 ± 0.4 |
| 2-oxopropyl | 43.1 ± 2.1 | +6.8 ± 0.5 |
| allyl | 43.8 ± 2.1 | +6.9 ± 0.4 |
| ethyl | 46.7 ± 2.1 | +6.7 ± 0.4 |
| H | 47.9 ± 2.1 | +9.9 ± 0.2 |
| silyl | 52.0 ± 2.1 | +18.1 ± 0.3 |
| trimethylsilyl | 53.3 ± 2.1 | +18.2 ± 0.5 |